[R]C=C=O with ammonia (addition): computed barriers against R (gas phase, electronic energies; relative to separate molecules; lowest routes found; ±0.02 eV)

R = ethyl: CCC=C=O.N → CC/C=C(/N)O

| R | barrier (eV) | reaction energy (eV) |
|---|---|---|
| propargyl | 1.01 | -0.74 |
| isopropenyl | 1.06 | -0.56 |
| methoxy | 0.76 | -1.09 |
| dimethylphosphino | 1.22 | -0.68 |
| cyanomethyl | 0.90 | -0.77 |
| propynyl | 1.00 | -0.92 |
| trifluoromethyl | 1.02 | -0.85 |
| ethyl | 1.07 | -0.61 |
| carboxymethyl | 1.06 | -0.66 |
| tert-butyl | 1.15 | -0.48 |